Easiest reactions found, calculated (electronic energies, gas phase; machine-learned potential, ±3 kJ/mol)

reaction, barrier, reaction energy (kJ/mol)
B/C=C(/CC)C(=C)SB>>B=C/C(CC)=C(\C)SB,58,50
B/C=C(/CC)C(=C)SB>>BSC1CBC=C1CC,121,-126
B/C=C(/CC)C(=C)SB>>B/C=C(/CC)C1(C)BS1,136,-9
B/C=C(/CC)C(=C)SB>>B=C[C@@]1(CC)C[C@@H]1SB,270,128